[1,5] shift of a group, calculated (gas phase, electronic energies; closed-shell steps only; machine-learned potential)

reaction energy, barrier in kJ/mol
O=C/C(Br)=C1/CS1>>C=C1SOC=C1Br  6 ± 2  126 ± 9
CC1C/C1=N/N=C\Cl>>C=C1N=N[C@H](Cl)[C@@H]1C  -129 ± 2  182 ± 9
CC1=NC=CC1(C)N=C=O>>CC1=C(N=C=O)C(C)C=N1  -16 ± 3  194 ± 3
C=CC1=C(OC)CC1C>>CC/C=C1\C(=O)CC1C  -89 ± 2  237 ± 8
C/C=C(OS)\C(F)=C(\Br)NC>>CC(C)/C(OS)=C(\F)C(=N)Br  -52 ± 3  294 ± 9
CC/C(C)=C1/CCCC1=O>>C=C(C)C1=C(OC)CCC1  98 ± 2  324 ± 2